Calculated reactions, lowest barriers found (electronic energies, gas phase; reactants and products apart; closed-shell steps only)

Reactions of C=C1[BH-]2C(=[NH2+])C21C
1. C=C1BC(C)=C1N; energy change -6.0 ± 0.5 kcal/mol, barrier 54.3 ± 0.5 kcal/mol
2. C[C@@]12B[C@]13C[C@@]23N; energy change 55.0 ± 0.5 kcal/mol, barrier 78.8 ± 0.5 kcal/mol
3. CC1=C(C)C(=N)B1; energy change -1.0 ± 0.5 kcal/mol, barrier 82.8 ± 0.5 kcal/mol

Reactions of BC1(O)CCC/C1=N\P
1. OC1B/C(=N/P)CCC1; energy change -4.4 ± 0.6 kcal/mol, barrier 8.6 ± 0.6 kcal/mol
2. [OH+]=C1[BH2-]/C(=N/P)CCC1; energy change 6.2 ± 0.7 kcal/mol, barrier 10.3 ± 0.6 kcal/mol  ([1,2] shift of a group)
3. [BH3-]C1CCC([N+]#[PH2])=C1O; energy change 9.3 ± 0.6 kcal/mol, barrier 17.2 ± 0.7 kcal/mol

Reactions of C/C(=C/N=O)[SiH](C)C
1. CC1C=NO[Si]1(C)C; energy change -53.6 ± 0.6 kcal/mol, barrier 25.3 ± 0.6 kcal/mol
2. C[SiH](C)C1(C)C=NO1; energy change 0.2 ± 0.6 kcal/mol, barrier 31.6 ± 0.6 kcal/mol  (ring closure (ring of 4))
3. CC(=C=NO)[SiH](C)C; energy change -0.3 ± 0.6 kcal/mol, barrier 63.6 ± 0.6 kcal/mol  ([1,3] hydrogen shift)
4. C[C@@H]1C=NOC[Si@@H]1C; energy change -6.5 ± 0.6 kcal/mol, barrier 69.0 ± 0.7 kcal/mol
5. C[C@@H]1C=NOC[Si@H]1C; energy change -6.5 ± 0.6 kcal/mol, barrier 69.6 ± 0.6 kcal/mol
6. C=C(/C=N/O)[SiH](C)C; energy change -14.1 ± 0.6 kcal/mol, barrier 74.1 ± 0.6 kcal/mol  ([1,5] hydrogen shift)

Reactions of C=C=C(F)/C(=C\CC)C(=C)Cl
1. C=C/C(F)=C(\C=C\C)C(=C)Cl; energy change -20.3 ± 0.8 kcal/mol, barrier 28.2 ± 0.8 kcal/mol  ([1,5] hydrogen shift)
2. C=C/C(F)=C(\C=C/C)C(=C)Cl; energy change -18.4 ± 0.8 kcal/mol, barrier 29.1 ± 0.8 kcal/mol  ([1,5] hydrogen shift)
3. C=C=C(F)C1=C(Cl)CC1CC; energy change 2.4 ± 0.8 kcal/mol, barrier 37.6 ± 0.8 kcal/mol  (ring closure (ring of 4))
4. C#C/C(F)=C(\CCC)C(=C)Cl; energy change -1.7 ± 0.8 kcal/mol, barrier 50.3 ± 0.8 kcal/mol  ([1,5] hydrogen shift)
5. C#C[C@@]1(F)/C(=C\CC)[C@]1(C)Cl; energy change 20.4 ± 0.8 kcal/mol, barrier 54.6 ± 0.8 kcal/mol

Reactions of C=C[C@@H](C)[C@@](C)(F)[SiH3]
1. C=C[C@@H](C)[C@@H](C)[SiH2]F; energy change -51.7 ± 0.6 kcal/mol, barrier 36.5 ± 0.6 kcal/mol
2. C[C@@H]1CC[SiH2][C@]1(C)F; energy change -24.9 ± 0.6 kcal/mol, barrier 54.6 ± 0.6 kcal/mol
3. C=CC(C)C(=C)[SiH3].F; energy change 11.0 ± 0.6 kcal/mol, barrier 55.6 ± 0.6 kcal/mol  (loss of hydrogen fluoride)
4. C/C=C/C.C=C(F)[SiH3]; energy change 21.0 ± 0.6 kcal/mol, barrier 59.5 ± 0.6 kcal/mol

Reactions of COCC(C)=C=NCS
1. C=S.COCC(C)C#N; energy change -3.4 ± 0.6 kcal/mol, barrier 24.2 ± 0.6 kcal/mol
2. C=C(C)/C=N/CS.C=O; energy change -0.8 ± 0.6 kcal/mol, barrier 50.2 ± 0.7 kcal/mol  (loss of formaldehyde)

Reactions of CC(C)(O)S/C(O)=C/N
1. CC(C)=O.NCC(O)=S; energy change 2.2 ± 0.6 kcal/mol, barrier 27.7 ± 0.6 kcal/mol  (loss of acetone)
2. C=C(C)O.NCC(O)=S; energy change 13.3 ± 0.6 kcal/mol, barrier 43.7 ± 0.6 kcal/mol
3. C=C(C)S/C(O)=C/N.O; energy change 16.5 ± 0.6 kcal/mol, barrier 74.7 ± 0.6 kcal/mol  (loss of water)

Reactions of CC(C)S.NBC/C=C\S
1. CC(C)SC(CS)CBN; energy change -21.4 ± 0.7 kcal/mol, barrier 43.5 ± 0.7 kcal/mol  (addition)

Reactions of CP1NC[C@@](C)(O)O[C@@H]1O
1. CC(=O)CNP(C)C(O)O; energy change -1.1 ± 0.7 kcal/mol, barrier 45.4 ± 0.7 kcal/mol
2. C/P(=C\[O-])=[NH+]/CC(C)(O)O; energy change 1.3 ± 0.7 kcal/mol, barrier 47.6 ± 0.7 kcal/mol
3. CNP(C)C(O)OC(C)=O; energy change -8.3 ± 0.7 kcal/mol, barrier 83.5 ± 0.7 kcal/mol

Reactions of CC(=S)/C(C)=N/C(C)(C)Cl
1. C=C(N=C(C)C)C(C)=S.Cl; energy change 15.1 ± 0.7 kcal/mol, barrier 35.7 ± 0.7 kcal/mol  (loss of hydrogen chloride)
2. C=C1SC1(C)NC(C)(C)Cl; energy change 10.8 ± 0.7 kcal/mol, barrier 40.1 ± 0.7 kcal/mol
3. C=C(S)/C(C)=N/C(C)(C)Cl; energy change 2.3 ± 0.7 kcal/mol, barrier 61.0 ± 0.7 kcal/mol  ([1,3] hydrogen shift)

Reactions of C/C=C(\Cl)C1(C)CO1
1. C=C(CO)/C(Cl)=C/C; energy change -9.1 ± 0.6 kcal/mol, barrier 60.3 ± 0.6 kcal/mol
2. CC/C(Cl)=C(/C)C=O; energy change -21.8 ± 0.6 kcal/mol, barrier 62.6 ± 2.1 kcal/mol
3. C=C/C(Cl)=C(/C)CO; energy change -7.7 ± 0.6 kcal/mol, barrier 68.9 ± 2.1 kcal/mol
4. C/C=C1/COC1(C)Cl; energy change -2.4 ± 0.6 kcal/mol, barrier 79.8 ± 0.6 kcal/mol
5. C/C(Cl)=C/C1(C)CO1; energy change 0.3 ± 0.6 kcal/mol, barrier 88.7 ± 0.6 kcal/mol

Reactions of CC(N)N=O.Cc1noc(C)c1C
1. CC1=C(C)C(C)(O/N=C(\C)N)NO1; energy change -8.9 ± 0.9 kcal/mol, barrier 27.9 ± 0.9 kcal/mol  (addition)
2. C.Cc1onc(NC(C)N=O)c1C; energy change 1.3 ± 0.9 kcal/mol, barrier 93.5 ± 0.9 kcal/mol